Calculated reaction path (electronic energies, gas phase; machine-learned potential, ±3 kJ/mol)

CC(=O)C/C(F)=[O+]/C(C)(C)C → CC(=[OH+])/C=C(/F)OC(C)(C)C ([1,3] hydrogen shift)

Reactant (Å):
C -0.1 -0.8 2.0
C 0.5 -0.4 0.7
O -0.1 -0.7 -0.3
F 1.6 0.2 0.7
C -0.8 0.5 2.5
C -1.4 0.4 3.9
O -0.9 1.4 1.8
H 0.7 -1.1 2.7
H -0.8 -1.6 1.9
H -2.0 -0.5 4.0
H -2.0 1.3 4.1
H -0.6 0.3 4.6
C 0.4 1.4 -1.7
C 0.3 -0.1 -1.8
C -0.8 -0.7 -2.6
C 1.7 -0.8 -2.1
H 1.2 1.8 -1.1
H 0.5 1.8 -2.7
H -0.6 1.8 -1.3
H -0.9 -1.7 -2.6
H -0.6 -0.4 -3.7
H -1.8 -0.2 -2.3
H 2.5 -0.4 -1.5
H 1.9 -0.5 -3.2
H 1.6 -1.9 -2.0

Transition state (Å), 311 kJ/mol above it:
C 0.2 -0.5 2.1
C 1.0 -0.5 1.0
O 0.3 -0.9 -0.1
F 2.3 -0.3 0.9
C -1.1 0.3 2.0
C -1.8 0.4 3.4
O -1.6 0.8 1.0
H 0.6 -0.8 3.0
H -0.4 -1.2 0.9
H -2.1 -0.6 3.7
H -2.6 1.0 3.3
H -1.1 0.7 4.1
C 0.7 1.3 -1.3
C 0.4 -0.1 -1.6
C -0.9 -0.4 -2.1
C 1.6 -0.8 -2.2
H 1.6 1.5 -0.8
H 0.7 1.9 -2.2
H -0.1 1.8 -0.7
H -1.1 -1.5 -2.2
H -1.0 0.0 -3.1
H -1.7 0.0 -1.5
H 2.5 -0.6 -1.7
H 1.7 -0.4 -3.3
H 1.4 -1.9 -2.3

Product (Å), at -37 kJ/mol:
C 0.1 -0.3 2.2
C 0.7 -0.0 0.9
O -0.0 -0.0 -0.2
F 1.9 0.2 0.8
C -1.2 -0.6 2.4
C -1.8 -0.8 3.7
O -2.1 -0.6 1.4
H 0.8 -0.3 3.0
H -1.7 -0.4 0.5
H -2.1 -1.9 3.7
H -2.6 -0.2 3.9
H -1.0 -0.7 4.5
C 1.1 1.7 -1.6
C 0.5 0.3 -1.6
C -0.7 0.1 -2.4
C 1.6 -0.8 -1.9
H 1.9 1.8 -1.0
H 1.3 1.9 -2.6
H 0.3 2.4 -1.3
H -1.1 -0.9 -2.4
H -0.5 0.3 -3.5
H -1.5 0.8 -2.1
H 2.5 -0.7 -1.3
H 1.8 -0.7 -3.0
H 1.2 -1.8 -1.8

Bond lengths, start to saddle to product (Å; atoms in order): C1–H9 1.09, 1.50, 2.44; O7–H9 3.05, 2.28, 0.97